Computed reactions and their energies (electronic energies, gas phase; reactants and products apart; from a machine-learned potential)

Reactant: C1=CCC=C1.C=C(C)CN=C=S
Product: C[C@@]1(CN=C=S)C[C@H]2C=C[C@@H]1C2
Reaction energy: -116 ± 4 kJ/mol

Reactant: C=[N+]=[N-].CC(=O)OCN=C=S
Product: CC(=O)OC/N=C1/CN=NS1
Reaction energy: -85 ± 3 kJ/mol

Reactant: C=[N+]=[N-].CC(=O)OCN=C=S
Product: CC(=O)OC/N=C1/CS1.N#N
Reaction energy: -189 ± 3 kJ/mol

Reactant: C=[N+]=[N-].CC(=O)OCN=C=S
Product: CC(=O)OCN1CN=NC1=S
Reaction energy: -116 ± 3 kJ/mol

Reactant: C=[N+]=[N-].CC(=O)OCN=C=S
Product: CC1(OCN=C=S)N=NCO1
Reaction energy: -38 ± 3 kJ/mol

Reactant: C=[N+]=[N-].CC(=O)OCN=C=S
Product: CC(=O)OC[N+](=C=S)CN=[N-]
Reaction energy: 102 ± 9 kJ/mol

Reactant: C=[N+]=[N-].N#CCCN=C=S
Product: N#CCC/N=C1/CN=NS1
Reaction energy: -83 ± 3 kJ/mol

Reactant: C=[N+]=[N-].N#CCCN=C=S
Product: N#CCC/N=C1\CN=NS1
Reaction energy: -74 ± 3 kJ/mol

Reactant: C=[N+]=[N-].N#CCCN=C=S
Product: N#CCC/N=C1\N=NCS1
Reaction energy: -87 ± 3 kJ/mol

Reactant: C=[N+]=[N-].N#CCCN=C=S
Product: S=C=NCCC1=NCN=N1
Reaction energy: -117 ± 3 kJ/mol

Reactant: C=[N+]=[N-].N#CCCN=C=S
Product: N#CCCN1CN=NC1=S
Reaction energy: -117 ± 3 kJ/mol

Reactant: C=[N+]=[N-].N#CCCN=C=S
Product: C=NN1S/C1=N/CCC#N
Reaction energy: 74 ± 3 kJ/mol

Reactant: C=[N+]=[N-].N#CCCN=C=S
Product: C=[N+]=NC(=[N-])CCN=C=S
Reaction energy: 138 ± 3 kJ/mol

Reactant: CNC.N#CCN=C=S
Product: C[NH+](C)/C([S-])=N/CC#N
Reaction energy: -43 ± 3 kJ/mol

Reactant: CNC.N#CCN=C=S
Product: CN(C)C(=N)CN=C=S
Reaction energy: -81 ± 3 kJ/mol

Reactant: CNC.N#CCN=C=S
Product: C/N=C(/CN=C=S)NC
Reaction energy: -76 ± 3 kJ/mol

Reactant: CNC.O=C(O)CN=C=S
Product: CN(C)C(O)(O)CN=C=S
Reaction energy: -17 ± 3 kJ/mol

Reactant: CNC.O=C(O)CN=C=S
Product: CNCC(=O)CN=C=S.O
Reaction energy: 26 ± 3 kJ/mol

Reactant: CNC.FC(F)CN=C=S
Product: C[NH+](C)/C([S-])=N/CC(F)F
Reaction energy: -29 ± 3 kJ/mol